Loss of methanol: 12 computed examples (gas phase, electronic energies; products apart; closed-shell steps only; ±0.03 eV)

barrier, reaction energy in eV
- COC(C)(NC(O)F)OC → CO.CO/C(C)=N\C(O)F: 2.29, 0.54
- COC1(C(=O)Br)CC(=O)N1 → CO.O=C1CC(C(=O)Br)=N1: 2.76, 1.48
- CS/C(O)=N/C(C)CO → C/C=N/C(=O)SC.CO: 2.54, 0.54
- C=CC(CC)(CC)OC → C=C/C(=C/C)CC.CO: 3.03, 0.56
- COC1C=NCCO1 → C1=COCC=N1.CO: 2.81, 0.82
- COC1(C)CCC1=S → CC1=CCC1=S.CO: 3.09, 0.70
- C=C(OC)C(=O)C(C)CN → C=C1NCC(C)C1=O.CO: 2.18, 0.14
- CO/C(O)=C(/Cl)NCS → CO.O=C=C(Cl)NCS: 2.28, 1.10
- COC(C)/C(S)=C(/C)O → C/C=C(/S)C(C)=O.CO: 1.29, 0.55
- C=C1NPOC1(Cl)OC → C=C(N=P)C(=O)Cl.CO: 2.47, 1.74
- CC#CC(C)(CF)OC → C=C=C=C(C)CF.CO: 3.20, 1.12
- C=CC(CC)(CC)OC → C=C=C(CC)CC.CO: 3.26, 1.13